[R]CC(CO)c1ccco1 (loss of formaldehyde): calculated barriers against R (gas phase, no zero-point energy; closed-shell steps only; lowest routes found; ±0.4 kcal/mol)

R = tert-butyl: CC(C)(C)CC(CO)c1ccco1 → C=O.CC(C)(C)CCc1ccco1

barrier, kcal/mol
CC(CO)c1ccco1 → C=O.CCc1ccco1: 93.0
C=C(C)CC(CO)c1ccco1 → C=C(C)CCc1ccco1.C=O: 93.3
CCC(CO)c1ccco1 → C=O.CCCc1ccco1: 93.3
CC(C)(C)CC(CO)c1ccco1 → C=O.CC(C)(C)CCc1ccco1: 93.8
CCCC(CO)c1ccco1 → C=O.CCCCc1ccco1: 96.6